Addition, calculated (electronic energies, gas phase; relative to the pair in contact; closed-shell steps only; ±3 kJ/mol)

barrier, reaction energy in kJ/mol
- C=[O+]C.CC(=O)c1ccccc1 → C=[O+]C[C@H]1C=CC=C[C@@H]1C(C)=O: 144, 88
- C=[NH2+].c1ccccc1 → [NH3+]CC1C=C=CC=C1: 363, 228
- C=[O+]C.FCc1ccccc1 → C=[O+]CC1C=CC=C(CF)C1: 101, 53
- C=[NH2+].FCc1ccccc1 → [NH2+]=CC1C=CCC(CF)=C1: 220, 56
- CC(=O)[O-].ClCc1ccccc1 → C=C([O-])OC1C=CC=C(CCl)C1: 311, 223
- C=[NH2+].ClCc1ccccc1 → [NH2+]=CC1(CCl)C=CCC=C1: 191, 17